Computed reactions and barriers (gas phase, electronic energies; products in contact; ±0.3 kcal/mol)

reactant: C[CH:1]([O-])[C:2]#N
product: C[CH:1]=O.N#[C-:2]
bonds: broken C1–C2
barrier: 5.2 kcal/mol
reaction energy: -1.6 kcal/mol

reactant: N#CC([CH3:1])[O-:2]
product: N#CC([CH2-:1])[OH:2]
bonds: broken C1–H3; formed O2–H3
barrier: 39.8 kcal/mol
reaction energy: 26.1 kcal/mol

reactant: C[CH:1](C#N)[O-:2]
product: C[C-:1](C#N)[OH:2]
bonds: broken C1–H3; formed O2–H3
barrier: 50.7 kcal/mol
reaction energy: 20.1 kcal/mol

reactant: CC([O-:1])[CH2:2][O:3]C
product: CC1[O:1][CH2:2]1.C[O-:3]
bonds: broken C2–O3; formed O1–C2
barrier: 31.9 kcal/mol
reaction energy: 25.8 kcal/mol

reactant: COCC([CH3:1])[O-:2]
product: COCC([CH2-:1])[OH:2]
bonds: broken C1–H3; formed O2–H3
barrier: 38.2 kcal/mol
reaction energy: 24.4 kcal/mol

reactant: CO[CH2:2]C(C)[O-:1]
product: CO[CH-:2]C(C)[OH:1]
bonds: broken C2–H3; formed O1–H3
barrier: 40.4 kcal/mol
reaction energy: 25.1 kcal/mol

reactant: CC(C[O:2][CH3:3])[O-:1]
product: CC(C[O-:2])[O:1][CH3:3]
bonds: broken O2–C3; formed O1–C3
barrier: 52.1 kcal/mol
reaction energy: 1.7 kcal/mol

reactant: COC[CH:1](C)[O-:2]
product: COC[C-:1](C)[OH:2]
bonds: broken C1–H3; formed O2–H3
barrier: 56.4 kcal/mol
reaction energy: 30.9 kcal/mol

reactant: C[CH:1]([O-])[CH2:2][O:3]C
product: C[C:1](=O)[CH3:2].C[O-:3]
bonds: broken C1–H4, C2–O3; formed C2–H4
barrier: 60.0 kcal/mol
reaction energy: -10.2 kcal/mol